Computed activation energies (gas phase, electronic energies)

Start: COP(=O)(OC)O/C=C/CF
  C#CCF.COP(=O)(O)OC   barrier 2.37 ± 0.03 eV
  COP1(O)(O/C=C/CF)CO1   barrier 3.02 ± 0.03 eV
  CO[P+](O)(OC)O/C=C/[CH-]F   barrier 3.25 ± 0.03 eV
  C=C=COP(=O)(OC)OC.F   barrier 3.35 ± 0.03 eV
  COP(=O)(OC)O[C@H]1C[C@@H]1F   barrier 3.59 ± 0.03 eV


Start: N#CC(F)(Cl)CCC1=CS1
  F[C@]1(Cl)CCC(=S)[C@H]2N=C21   barrier 1.18 ± 0.03 eV
  F[C@]1(Cl)CCC(=S)[C@@H]2N=C21   barrier 1.18 ± 0.03 eV
  N#CC(F)(Cl)CCC=C=S   barrier 1.57 ± 0.09 eV
  N#CC(F)(Cl)CC=C=CS   barrier 1.90 ± 0.03 eV
  Cl.N#C/C(F)=C/CC1=CS1   barrier 2.78 ± 0.03 eV